Computed activation energies (gas phase, no zero-point energy; machine-learned potential)

CO[C@]12CP[C@H]1S2
1. COC1(C=S)CP1; barrier 1.10 ± 0.02 eV
2. COC1(S)C=PC1; barrier 1.99 ± 0.02 eV

* * *

C=CC(N)(O)ON
1. C=CC(N)=O.NO; barrier 1.43 ± 0.02 eV
2. C=CC(=O)ON.N; barrier 1.73 ± 0.02 eV
3. C=CC(=N)ON.O; barrier 2.06 ± 0.02 eV
4. C=CC(=N)O.NO; barrier 2.28 ± 0.02 eV

* * *

C=C=C(Cl)C1(C)CO1
1. C=C=C(Cl)C(C)C=O; barrier 2.20 ± 0.09 eV
2. C=C1OCC(C)=C1Cl; barrier 2.20 ± 0.02 eV
3. C=C/C(Cl)=C(/C)C=O; barrier 2.20 ± 0.09 eV
4. CC(=O)CCC#CCl; barrier 2.57 ± 0.03 eV
5. C=C=C(Cl)C(=C)CO; barrier 2.59 ± 0.03 eV
6. C=C(C)OCC#CCl; barrier 2.70 ± 0.02 eV
7. C#C/C(Cl)=C(\C)CO; barrier 2.89 ± 0.03 eV
8. C=C=C=C(C)OCCl; barrier 3.12 ± 0.09 eV

* * *

CC(=S)/N=C1\CCO1
1. C/C(S)=N/C1=CCO1; barrier 1.34 ± 0.02 eV
2. C=C.CC(=S)N=C=O; barrier 2.05 ± 0.03 eV